CC(C)c1ccc[nH]1 with 8 partners: lowest computed barriers found (gas phase, no zero-point energy; reactants and products apart; closed-shell steps only)

- ozone → CC(C)C1=NC(OOO)C=C1 (barrier 2 ± 2 kcal/mol, reaction energy -35 ± 1 kcal/mol)
- borane → BC1(C(C)C)CC=CN1 (barrier 3 ± 1 kcal/mol, reaction energy -7 ± 1 kcal/mol)
- phosphaethene → CC(C)[C@]12C=C[C@H](CP1)N2 (barrier 10 ± 1 kcal/mol, reaction energy -13 ± 1 kcal/mol)
- hydrogen bromide → CC(C)C1(Br)CC=CN1 (barrier 12 ± 1 kcal/mol, reaction energy -1 ± 1 kcal/mol)
- dimethylborane → CB(C)C1C=C(C(C)C)NC1 (barrier 15 ± 1 kcal/mol, reaction energy -9 ± 1 kcal/mol)
- hydrogen sulfide → CC(C)C1(S)C=CCN1 (barrier 33 ± 1 kcal/mol, reaction energy 6 ± 1 kcal/mol)
- silane → CC(C)C1([SiH3])C=CCN1 (barrier 39 ± 1 kcal/mol, reaction energy 3 ± 1 kcal/mol)
- phenol → CC(C)c1cccn1-c1ccccc1.O (barrier 81 ± 1 kcal/mol, reaction energy -5 ± 1 kcal/mol)